Isomers, calculated energies in kcal/mol (gas phase, no zero-point energy; best shapes found; machine-learned potential)

CCC(N)(C=O)CS < CC[C@@]1(N)CS[C@H]1O < CCSC/C([NH3+])=C/[O-]
0.0, 5.8 ± 0.6, 23.7 ± 0.6

C=C/C=C/C(=O)O < O=C1O[C@H]2C[C@@H]1C2 < O=C(O)C1C=CC1 < OC1(O)[C@@H]2C=C[C@@H]21
0.0, 13.0 ± 0.3, 14.3 ± 0.3, 60.7 ± 0.3

C=C(/C=C/c1cccs1)CO < OCC1=CC(c2cccs2)C1 < OCC1=C[C@@H]2[C@H]1[C@]21CC=CS1
0.0, 13.8 ± 0.8, 54.4 ± 0.8

CC(C)(CBr)SC=O < CC1(CBr)COCS1 < BrCC1COCSC1 < C[C@@]1(S)COC[C@H]1Br < CCC1(Br)COCS1 < C/C(=C/OCS)CBr < C=C(CBr)COCS < C/C(=C/Br)COCS
0.0, 7.2 ± 0.6, 8.9 ± 0.6, 9.8 ± 0.6, 10.1 ± 0.6, 23.9 ± 0.6, 27.6 ± 0.6, 27.9 ± 0.6